Calculated reactions (gas phase, no zero-point energy; closed-shell steps only; ±0.6 kcal/mol)

reaction, barrier (kcal/mol)
COCOC(C)(Cl)C(C)=N>>C/C(N)=C(/C)Cl.COC=O  54
COCOC(C)(Cl)C(C)=N>>C/C(N)=C(\C)Cl.COC=O  56
COCOC(C)(Cl)C(C)=N>>C=C(N)C(C)(Cl)OCOC  71
COCOC(C)(Cl)C(C)=N>>C=C(Cl)C(C)=N.COCO  81
COCOC(C)(Cl)C(C)=N>>CO[C@@H](Cl)O[C@H](C)C(C)=N  82
COCOC(C)(Cl)C(C)=N>>C.COCOC(C)(Cl)C#N  102
C[C@@H]1C[C@H]2O[C@@]12C>>C[C@@H]1C[C@]1(C)C=O  47
C[C@@H]1C[C@H]2O[C@@]12C>>C=C1[C@H](C)C[C@H]1O  62
C[C@@H]1C[C@H]2O[C@@]12C>>CC1=C(C)C(O)C1  63
O=C(O)Cc1ccc(-c2ccccc2)s1>>Cc1ccc(-c2ccccc2)s1.O=C=O  75
CC1(C=S)CCNC1>>CC1=CSCNCC1  41
CC1(C=S)CCNC1>>C[C@@]12CCN[C@@H]1SC2  47
CC1(C=S)CCNC1>>C=CNC/C(C)=C\S  57
CC1(C=S)CCNC1>>C=S.CC1=CCNC1  62
CC1(C=S)CCNC1>>C=C1CCNC1.C=S  68
CC1(C=S)CCNC1>>CC1(C=S)C[CH-][NH2+]C1  80
CC1(C=S)CCNC1>>C=NCCC(C)C=S  89